Computed activation energies (electronic energies, gas phase; relative to separate molecules; closed-shell steps only)

reactant: CN1CCC([CH2:2][CH3:1])=C1[CH2:3]N
product: CN1CCC(=[CH2:2])/C1=[CH:3]\N.[CH4:1]
bonds: broken C1–C2, C3–H4; formed C1–H4
barrier: 77.7 ± 2.1 kcal/mol

reactant: CC[C:1]1=[C:2](CN)N(C)C[CH2:3]1
product: CC[C@H:1]1[C@@:2]2(CN)N(C)C[C@@H:3]12
bonds: broken C3–H4; formed C1–H4, C2–C3
barrier: 77.9 ± 0.7 kcal/mol

reactant: C[C@@:1]1([S:2]/C=[CH:3]\O)[C@H]2C[C@H]2[CH2:4]1
product: C[C:1]1=[CH:4][C@@H]2C[C@@H]21.O[CH2:3]C=[S:2]
bonds: broken C1–S2, C4–H5; formed C3–H5
barrier: 56.9 ± 0.7 kcal/mol

reactant: C[C@:1]1([S:2]/C=C\[OH:3])C[C@@H]2C[C@@H]21
product: C(C=[O:3])=[S:2].C[C@@H:1]1C[C@@H]2C[C@@H]21
bonds: broken C1–S2, O3–H4; formed C1–H4
barrier: 62.1 ± 2.1 kcal/mol

reactant: CCC(C)(CC)[CH2:1][CH2:2][Br:3]
product: CCC(C)(CC)[CH:1]=[CH2:2].[BrH:3]
bonds: broken C1–H4, C2–Br3; formed Br3–H4
barrier: 58.8 ± 0.7 kcal/mol

reactant: CC[C:1](CC)([CH3:2])[CH2:3]CBr
product: BrC[CH3:3].CC[C:1](CC)=[CH2:2]
bonds: broken C1–C3, C2–H4; formed C3–H4
barrier: 109.4 ± 0.6 kcal/mol

reactant: CC[C:2](C)([CH2:1]C)[CH2:3]CBr
product: BrC[CH3:3].CC/[C:2](C)=[CH:1]/C
bonds: broken C1–H4, C2–C3; formed C3–H4
barrier: 112.9 ± 0.6 kcal/mol

reactant: C[CH2:1][C:2](C)(CCBr)[CH2:3]C
product: C/[CH:1]=[C:2](/C)CCBr.C[CH3:3]
bonds: broken C1–H4, C2–C3; formed C3–H4
barrier: 113.4 ± 0.6 kcal/mol

reactant: CCCCO[PH2:1].F/C=[C:2]1\C(=[S:4])[O:3]1
product: CCCCO[PH:1][S:4]C(/[CH:2]=C/F)=[O:3]
bonds: broken P1–H5, C2–O3; formed P1–S4, H5–C2
barrier: 17.6 ± 0.9 kcal/mol

reactant: CCCCO[PH2:1].F/[CH:2]=C1/OC1=S
product: CCCC[O+]=[PH:1].F[CH2:2]C1=C([S-])O1
bonds: broken P1–H3; formed H3–C2
barrier: 31.4 ± 2.2 kcal/mol